Isomers, calculated energies in kJ/mol (gas phase, no zero-point energy; best shapes found; machine-learned potential)

| isomer | energy |
|---|---|
| C=C(S)[SiH](F)CC | 0 |
| C=C(S)C(C)[SiH2]F | 41 ± 2 |
| CC(=S)[SiH2]C(C)F | 236 ± 2 |
| C=C(S)[SiH2]C(C)F | 238 ± 2 |

| isomer | energy |
|---|---|
| O=C(CO)CBr | 0 |
| O/C=C(/O)CBr | 40 ± 2 |
| OC/C(O)=C\Br | 48 ± 2 |
| OC1(CBr)CO1 | 72 ± 2 |
| OCC1(Br)CO1 | 98 ± 2 |

| isomer | energy |
|---|---|
| C/C=C(/CC)C(O)=S | 0 |
| CCC1(C(=O)S)CC1 | 11 ± 2 |
| CCC1(CC)SC1=O | 11 ± 2 |
| CCC1(C(O)=S)CC1 | 19 ± 2 |

| isomer | energy |
|---|---|
| C/C(O)=C/C(=O)CO | 0 |
| CC1(O)CC(=O)CO1 | 1 ± 1 |
| CC(=O)CC(=O)CO | 19 ± 1 |
| C/C(O)=C\C(=O)CO | 42 ± 1 |
| C=C(O)CC(=O)CO | 61 ± 1 |
| CC(=O)CC1(O)CO1 | 92 ± 1 |
| C=C1CC(O)(CO)O1 | 117 ± 1 |

| isomer | energy |
|---|---|
| CBN/C=C1/C=CC=CC1 | 0 |
| CBN/C=C1\C=CC=CC1 | 5 ± 3 |
| C[BH2-]/[NH+]=C\c1ccccc1 | 28 ± 3 |

| isomer | energy |
|---|---|
| O=C1O[C@H]2CCN[C@@]12F | 0 |
| O=C1OCCCN=C1F | 8 ± 3 |
| C=CC/N=C(/F)C(=O)O | 27 ± 3 |
| O=CCC/N=C(/F)C=O | 67 ± 3 |
| O[C@]12OC[C@H]1CN=C2F | 68 ± 3 |
| OC1=C(F)N=CCCO1 | 80 ± 3 |
| O=C=C(F)/N=C\CCO | 175 ± 3 |